Easiest reactions found, calculated (gas phase, no zero-point energy; products apart; ±0.7 kcal/mol)

reaction, reaction energy, barrier (kcal/mol)
CC1=NCC(=O)C(=O)OC1>>CC1=NCC(=O)OC1.[C-]#[O+]  -10  45
CC1=NCC(=O)C(=O)OC1>>CC1=NC=C(O)C(=O)OC1  -7  62
CC1=NCC(=O)C(=O)OC1>>C/C(C=O)=N/CC=O.[C-]#[O+]  15  64
CC1=NCC(=O)C(=O)OC1>>C=C1COC2(O)C(=O)CN12  20  70
CC1=NCC(=O)C(=O)OC1>>C=C1COC(=O)C2(O)CN12  16  72